Calculated reaction energies (gas phase, no zero-point energy; closed-shell steps only; from a machine-learned potential, ±2 kJ/mol)

CS[C:1]#C/C(P)=C(/C)[NH:2][OH:3]>>CS[C:1](=C=C(P)C(C)=[NH:2])[OH:3]
broken N2–O3; formed C1–O3
reaction energy -150 kJ/mol

---

C[C@]12CCO[C@@:1]1([SH:2])[O:3]2>>CC1([OH:3])CCO[C:1]1=[S:2]
broken C1–O3, S2–H4; formed O3–H4
reaction energy -96 kJ/mol

C[C@@]12CC[O:1][C@:2]1([SH:3])O2>>CC1(CC[OH:1])O[C:2]1=[S:3]
broken O1–C2, S3–H4; formed O1–H4
reaction energy 24 kJ/mol

C[C@:1]12CC[O:2][C@@:3]1(S)[O:4]2>>C[C:1]1([C:3](S)=[O:4])CC[O:2]1
broken C1–O4, O2–C3; formed C1–O2
reaction energy -36 kJ/mol

S[C@@]12OCC[C@:2]1([CH3:1])[O:3]2>>SC1([OH:3])OCC[C:2]1=[CH2:1]
broken C1–H4, C2–O3; formed O3–H4
reaction energy -37 kJ/mol

C[C@@:1]12[C@@](S)(OC[CH2:2]1)[O:3]2>>C[C:1]1=[CH:2]COC1(S)[OH:3]
broken C1–O3, C2–H4; formed O3–H4
reaction energy -57 kJ/mol

C[C@@:1]12CCO[C@:2]1([SH:3])O2>>C[CH:1]1CCO[C:2](=[S:3])O1
broken C1–C2, S3–H4; formed C1–H4
reaction energy -71 kJ/mol